Calculated reaction path (gas phase, no zero-point energy; from a machine-learned potential, ±0.5 kcal/mol)

CC([O-])C(F)F → C[C@H]1O[C@@H]1F.[F-] (loss of fluoride)

Start (Å)
C -0.31 -1.27 0.19
C 0.40 0.07 0.48
O 1.73 -0.02 0.48
C -0.04 1.07 -0.59
F -1.42 1.12 -0.77
F 0.31 2.35 -0.27
H -1.40 -1.22 0.23
H 0.05 -1.99 0.94
H 0.00 -1.64 -0.79
H -0.05 0.47 1.43
H 0.41 0.83 -1.55

Saddle point (Å), 25.3 kcal/mol above the start
C -0.34 -1.30 0.25
C 0.27 0.05 0.54
O 1.64 0.20 0.29
C 0.29 1.02 -0.51
F -1.58 1.21 -1.06
F 0.44 2.30 -0.20
H -1.42 -1.24 0.27
H 0.01 -2.03 0.99
H -0.03 -1.64 -0.74
H -0.07 0.45 1.50
H 0.46 0.76 -1.54

Product (Å), 6.9 kcal/mol from the start
C -0.56 -1.12 0.40
C 0.08 0.20 0.73
O 1.48 0.34 0.33
C 0.51 1.08 -0.35
F -0.41 -0.35 -2.52
F 0.57 2.43 -0.07
H -1.61 -1.09 0.69
H -0.07 -1.93 0.95
H -0.50 -1.27 -0.68
H -0.11 0.65 1.69
H 0.30 0.82 -1.40

Bond lengths, start to saddle to product (Å; atoms in order): C4–F5 1.39, 1.96, 2.75; O3–C4 2.34, 1.77, 1.40


CCC(=N)[C@H]1O[C@H]1C → CCC(=N)C(=O)CC

Start (Å)
C -2.25 1.15 1.02
C -0.94 1.36 0.26
C -0.53 0.13 -0.49
N -0.72 0.04 -1.75
C 0.09 -0.97 0.32
O 0.51 -2.12 -0.39
C 1.52 -1.29 0.19
C 2.45 -0.58 -0.74
H -3.05 0.88 0.33
H -2.16 0.35 1.76
H -2.54 2.06 1.55
H -0.15 1.63 0.96
H -1.05 2.16 -0.46
H -0.41 -0.88 -2.07
H -0.39 -1.17 1.27
H 1.99 -1.74 1.06
H 3.16 -1.29 -1.17
H 1.90 -0.10 -1.55
H 3.01 0.18 -0.20

Saddle point (Å), 64.9 kcal/mol above the start
C -2.16 1.04 0.66
C -0.83 1.05 -0.10
C -0.59 -0.29 -0.72
N -1.12 -0.60 -1.83
C 0.25 -1.31 0.08
O 0.14 -2.56 -0.27
C 1.61 -0.92 0.44
C 2.43 0.19 -0.07
H -2.98 0.83 -0.03
H -2.17 0.27 1.43
H -2.35 2.00 1.13
H -0.03 1.30 0.60
H -0.85 1.80 -0.88
H -0.90 -1.57 -2.04
H -0.13 -1.08 1.15
H 2.10 -1.70 1.03
H 3.08 -0.23 -0.85
H 1.84 0.98 -0.52
H 3.10 0.59 0.70

Product (Å), -20.7 kcal/mol from the start
C -1.98 0.94 0.79
C -0.95 1.12 -0.33
C -0.67 -0.19 -1.02
N -1.22 -0.46 -2.13
C 0.25 -1.22 -0.37
O 0.29 -2.34 -0.83
C 1.14 -0.81 0.77
C 2.40 -0.13 0.22
H -2.92 0.57 0.38
H -1.64 0.23 1.54
H -2.17 1.89 1.29
H -0.03 1.54 0.07
H -1.34 1.80 -1.08
H -0.94 -1.40 -2.41
H 0.62 -0.14 1.45
H 1.42 -1.71 1.32
H 2.95 -0.81 -0.42
H 2.15 0.76 -0.36
H 3.05 0.18 1.04

Bond lengths, start to saddle to product (Å; atoms in order): C5–H15 1.09, 1.17, 2.15; O6–C7 1.43, 2.32, 2.38; C7–H15 2.20, 1.89, 1.09